Lowest calculated barriers found (electronic energies, gas phase; relative to separate molecules; products apart, ions in contact; closed-shell steps only; machine-learned potential)

Start: C/C(O)=C(/O)S.S=C(Br)C1CO1
→ C[C@@](O)(S[C@H](Br)[C@@H]1CO1)C(O)=S: barrier 12.2 ± 0.8 kcal/mol; ΔE = -27.9 ± 0.8 kcal/mol  (addition)
→ C[C@@](O)(C(O)=S)[C@@](S)(Br)[C@H]1CO1: barrier 13.7 ± 0.8 kcal/mol; ΔE = -25.1 ± 0.9 kcal/mol  (addition)
→ C=C(O)[C@@](O)(S)S[C@H](Br)[C@H]1CO1: barrier 23.6 ± 0.9 kcal/mol; ΔE = -10.6 ± 0.8 kcal/mol  (addition)
→ C=C(O)[C@@](O)(S)[C@](S)(Br)[C@H]1CO1: barrier 33.1 ± 0.9 kcal/mol; ΔE = -10.7 ± 0.8 kcal/mol  (addition)
→ C[C@@H](O)[C@@](O)(S)S/C(Br)=C1\CO1: barrier 41.2 ± 0.8 kcal/mol; ΔE = -5.2 ± 0.9 kcal/mol  (addition)

Start: CC#CBCCCO
→ CC1=CB1CCCO: barrier 70.9 ± 2.1 kcal/mol; ΔE = -5.7 ± 0.6 kcal/mol
→ B=C1CC[C@@H](O)[C@H]1C: barrier 71.6 ± 0.6 kcal/mol; ΔE = 9.9 ± 0.6 kcal/mol
→ CC1=CBCCCO1: barrier 74.4 ± 0.6 kcal/mol; ΔE = -26.1 ± 0.6 kcal/mol
→ C=O.CC#CBCC: barrier 92.3 ± 0.6 kcal/mol; ΔE = 18.3 ± 0.6 kcal/mol  (loss of formaldehyde)
→ CC#C[B-]1([OH2+])CCC1: barrier 102.8 ± 0.6 kcal/mol; ΔE = 1.2 ± 0.6 kcal/mol

Start: NC1OC1=C=O
→ NC=C=O.[C-]#[O+]: barrier 8.7 ± 0.4 kcal/mol; ΔE = -32.8 ± 0.4 kcal/mol  (loss of carbon monoxide)
→ [NH2+]=COC#C[O-]: barrier 30.5 ± 0.4 kcal/mol; ΔE = 16.5 ± 0.4 kcal/mol  (ring opening)

Start: NC(N)C(=O)C(F)=C=C=S
→ NC1[NH2+]C([S-])=C=C(F)C1=O: barrier 24.7 ± 0.7 kcal/mol; ΔE = 14.2 ± 0.7 kcal/mol  (ring closure (ring of 6))
→ NC=[NH2+].O=C=C(F)C#C[S-]: barrier 35.2 ± 0.7 kcal/mol; ΔE = 16.9 ± 0.7 kcal/mol  (dissociation)
→ N.N=CC(=O)C(F)=C=C=S: barrier 61.1 ± 0.7 kcal/mol; ΔE = 17.4 ± 0.7 kcal/mol  (loss of ammonia)
→ NC(N)=C(O)C(F)=C=C=S: barrier 75.3 ± 2.1 kcal/mol; ΔE = -15.9 ± 0.7 kcal/mol  ([1,3] hydrogen shift)

Start: COCBc1ccc(Cl)cc1
→ COCB1C2=CCC(Cl)=CC12: barrier 104.4 ± 0.8 kcal/mol; ΔE = 60.4 ± 0.8 kcal/mol

Start: CC(=O)OC(CS(C)(=O)=O)N=O
→ CC(=O)OC1=NOS(C)(=O)(O)C1: barrier 41.4 ± 0.8 kcal/mol; ΔE = 25.9 ± 0.9 kcal/mol
→ CC(=O)O.CS(=O)(=O)/C=C/N=O: barrier 49.5 ± 0.9 kcal/mol; ΔE = 20.6 ± 0.9 kcal/mol  (loss of acetic acid)
→ CC(=O)OC(C=S(C)(=O)O)N=O: barrier 62.5 ± 0.8 kcal/mol; ΔE = 41.5 ± 0.9 kcal/mol  ([1,3] hydrogen shift)
→ C=S(=O)(O)CC(N=O)OC(C)=O: barrier 63.5 ± 0.8 kcal/mol; ΔE = 46.0 ± 0.9 kcal/mol  ([1,3] hydrogen shift)
→ CC(=O)O/C(CS(C)(=O)=O)=N/O: barrier 68.3 ± 0.8 kcal/mol; ΔE = -14.7 ± 0.8 kcal/mol  ([1,3] hydrogen shift)